Lowest calculated barriers found (gas phase, electronic energies; relative to separate molecules; products apart, ions in contact; closed-shell steps only; machine-learned potential)

**CC1CCOP1N**
  CC(CCO)P=N   barrier 50.0 ± 0.5 kcal/mol   ΔE 36.4 ± 0.5 kcal/mol
  CC1=POCC1.N   barrier 65.0 ± 0.5 kcal/mol   ΔE 30.3 ± 0.5 kcal/mol
  CCCCOP=N   barrier 78.4 ± 0.5 kcal/mol   ΔE 13.4 ± 0.5 kcal/mol
  CC(CC=O)PN   barrier 82.7 ± 0.5 kcal/mol   ΔE 27.0 ± 0.5 kcal/mol

**OC12N=S1O2.O[C@@H]1C[C@]1(O)Br**
  Br.O=C1CC1O.[O-]C12N[S+]1O2   barrier 11.9 ± 0.8 kcal/mol   ΔE 12.9 ± 0.8 kcal/mol

**CC(F)(NN)C1=CCN1**
  C=CC(=N)C(C)(F)NN   barrier 31.3 ± 0.6 kcal/mol   ΔE -18.5 ± 0.6 kcal/mol

**C/C(=C\C=O)NN**
  C=C(/C=C\O)NN   barrier 28.8 ± 0.5 kcal/mol   ΔE 12.3 ± 0.5 kcal/mol
  C/C(CC=O)=N\N   barrier 56.9 ± 0.5 kcal/mol   ΔE -2.2 ± 0.5 kcal/mol
  CC(=C=CO)NN   barrier 64.9 ± 0.5 kcal/mol   ΔE 28.0 ± 0.5 kcal/mol
  NNC1C=COC1   barrier 79.8 ± 0.5 kcal/mol   ΔE 13.4 ± 0.5 kcal/mol
  CC(/C=C/O)=N/N   barrier 93.2 ± 0.5 kcal/mol   ΔE 3.0 ± 0.5 kcal/mol

**OCCCCS**
  C1CCSC1.O   barrier 66.0 ± 0.5 kcal/mol   ΔE -7.2 ± 0.4 kcal/mol
  C=CCCO.S   barrier 70.0 ± 0.4 kcal/mol   ΔE 19.7 ± 0.4 kcal/mol
  C=CCCS.O   barrier 71.4 ± 0.4 kcal/mol   ΔE 11.3 ± 0.4 kcal/mol
  C=S.CCCO   barrier 83.2 ± 0.4 kcal/mol   ΔE 26.5 ± 0.4 kcal/mol
  C=O.CCCS   barrier 92.9 ± 2.1 kcal/mol   ΔE 18.2 ± 0.4 kcal/mol

**C[C@H](C(=O)[C@@H](C)O)[C@H](Br)C#N**
  C[C@H]1O[C@]1(O)[C@@H](C)[C@H](Br)C#N   barrier 56.2 ± 0.8 kcal/mol   ΔE 15.9 ± 0.8 kcal/mol
  C[C@@H](O)C(=O)[C@@H](C)C=C=NBr   barrier 61.4 ± 2.2 kcal/mol   ΔE 40.8 ± 0.8 kcal/mol
  C[C@@H]1[C@@](O)([C@@H](C)O)[C@]1(Br)C#N   barrier 70.0 ± 0.8 kcal/mol   ΔE 20.4 ± 0.8 kcal/mol
  C=CC(=O)[C@@H](C)[C@H](Br)C#N.O   barrier 72.2 ± 0.8 kcal/mol   ΔE 16.6 ± 0.8 kcal/mol
  C/C(O)=C1\OC(=N)[C@@H](Br)[C@@H]1C   barrier 77.3 ± 0.8 kcal/mol   ΔE 4.3 ± 0.8 kcal/mol

**C/C=C/SCO.O/C=C(\O)NS**
  C[C@@H](CSCO)[C@@H](O)C(=O)NS   barrier 19.6 ± 0.8 kcal/mol   ΔE -48.2 ± 0.8 kcal/mol

**C=C(O)C(N)ON(C)C**
  C=C(O)C=N.C[NH+](C)[O-]   barrier 27.1 ± 0.6 kcal/mol   ΔE 30.4 ± 0.6 kcal/mol
  C=C(O)C=N.CN(C)O   barrier 50.2 ± 0.6 kcal/mol   ΔE 13.0 ± 0.6 kcal/mol
  C=C(O)C(N)O.C=NC   barrier 65.4 ± 0.6 kcal/mol   ΔE -13.9 ± 0.6 kcal/mol
  C=C=O.CN(C)OCN   barrier 78.9 ± 0.6 kcal/mol   ΔE 19.1 ± 0.6 kcal/mol
  C=C(O)[C]N.C[NH+](C)[O-]   barrier 80.5 ± 0.6 kcal/mol   ΔE 68.3 ± 0.6 kcal/mol
  C#CC(N)ON(C)C.O   barrier 84.3 ± 0.6 kcal/mol   ΔE 34.8 ± 0.6 kcal/mol
  C=C=C(N)ON(C)C.O   barrier 94.5 ± 0.7 kcal/mol   ΔE 34.2 ± 0.6 kcal/mol

**C=C(N)C(C)(C)C(=C)C(C)=S**
  CC(=S)[C@@]12CC[C@]1(N)C2(C)C   barrier 38.3 ± 0.8 kcal/mol   ΔE 10.0 ± 0.8 kcal/mol
  C=C([S-])C(=C)C(C)(C)C(C)=[NH2+]   barrier 41.4 ± 0.8 kcal/mol   ΔE 29.5 ± 0.8 kcal/mol
  CC1=C2CCC(N)(S1)C2(C)C   barrier 51.7 ± 2.2 kcal/mol   ΔE 16.0 ± 0.8 kcal/mol
  C=C(S)C(=C)C(C)(C)C(=C)N   barrier 56.4 ± 0.8 kcal/mol   ΔE 4.7 ± 0.8 kcal/mol
  C=C(C(C)=S)C(C)(C)C(C)=N   barrier 63.4 ± 0.8 kcal/mol   ΔE -2.6 ± 0.8 kcal/mol
  CC(=S)C1CCC(=N)C1(C)C   barrier 74.2 ± 2.1 kcal/mol   ΔE -21.6 ± 0.8 kcal/mol

**O/C=N\C1ONSS1**
  O=C/N=C\SSNO   barrier 18.1 ± 0.6 kcal/mol   ΔE -0.2 ± 0.6 kcal/mol
  O=C/N=C/SSNO   barrier 18.9 ± 0.6 kcal/mol   ΔE 2.3 ± 0.6 kcal/mol

**ClC#COC12C=CN1C2**
  ClC#COC1=CC=NC1   barrier 19.4 ± 0.7 kcal/mol   ΔE -54.9 ± 0.6 kcal/mol
  ClC#COC1=CC2CN12   barrier 38.2 ± 0.6 kcal/mol   ΔE -2.6 ± 0.6 kcal/mol
  O=C=C(Cl)C1C=C2CN21   barrier 55.8 ± 0.6 kcal/mol   ΔE -6.0 ± 0.6 kcal/mol
  C1=CC=NC=1.O=C=CCl   barrier 73.2 ± 0.6 kcal/mol   ΔE -1.9 ± 0.6 kcal/mol

**CC(=C=O)ON1[SiH2]S1**
  CC([O-])=C=O.N1=[S+][SiH2]1   barrier 5.6 ± 0.6 kcal/mol   ΔE -2.8 ± 2.1 kcal/mol